[1,4] shift of a group, calculated barrier (electronic energies, gas phase; closed-shell steps only)

(barrier; kcal/mol)
C=C([O-])COc1ccccc1 → C=C(C[O-])Oc1ccccc1: 29.6 ± 0.5
C=C([O-])C[N+](=O)[O-] → O=NCC(=O)C[O-]: 39.4 ± 0.6
CSC/C([O-])=C/N(C)C → CO/C(=C\N(C)C)C[S-]: 59.0 ± 0.6
C=C([O-])COC → C=C(C[O-])OC: 60.0 ± 0.2
C=CCC/C([O-])=C\N → C=CO/C(=C/N)C[CH2-]: 63.5 ± 2.1
C=CC/C=C(\[O-])CC → C=CO/C(=C\[CH2-])CC: 64.6 ± 0.4
C=C([O-])CS(C)(=O)=O → C=C(CS(=O)[O-])OC: 65.7 ± 0.8
CC/C([O-])=C/P(C)C → CC/C(=C/[P-]C)OC: 71.1 ± 2.1
CC/C=C(\[O-])CC(C)(C)C → CC/C=C(/C[C-](C)C)OC: 94.9 ± 0.4
C=C/C=C(\[O-])CC(C)(C)C → C=C/C=C(/C[C-](C)C)OC: 98.2 ± 0.5